[1,5] hydrogen shift, calculated barrier and reaction energy (gas phase, no zero-point energy; closed-shell steps only; ±0.6 kcal/mol)

barrier, reaction energy in kcal/mol
C=C=C=C1CNP(C(=S)Cl)C1>>CC#CC1=CNP(C(=S)Cl)C1  60.5  -17.3
C=C=C(S)/C(C)=C(\C)OC>>C=C/C(S)=C(/C)C(=C)OC  24.9  -16.8
Fc1ccc(C[SiH3])cc1>>FC1C=CC(=C[SiH3])C=C1  100.5  28.6
C/C=C/C#CCF>>C=CC=C=CCF  80.5  -0.1
CC1=NCC=C1O>>CC1=C(O)CC=N1  33.7  3.7
[SiH3]CCc1ccccc1>>[SiH3]CCC1=C=CC=CC1  108.5  75.8
C=NC1C/C1=N\C(=O)Cl>>C=NC1C=C1/N=C(\O)Cl  43.3  14.8
C[SiH2]Cc1ccccc1>>C[SiH2]C=C1C=CCC=C1  99.1  27.9
CC(=O)C1=C(Br)CC1>>C/C(O)=C1/CC=C1Br  76.8  13.2
[SiH3]Cc1ccncc1>>[SiH3]C=C1C=CNC=C1  105.5  18.2